Easiest reactions found, calculated (electronic energies, gas phase)

C#C/C(CC(C)N)=N\C=C
* CC(N)CC1=C=CCC=N1, activation energy 34.6 ± 0.7 kcal/mol, energy change +10.1 ± 0.7 kcal/mol  (ring closure (ring of 6))
* C=C=NC(=C=C)CC(C)N, activation energy 51.2 ± 0.7 kcal/mol, energy change +10.3 ± 0.7 kcal/mol  ([1,5] hydrogen shift)
* C=C/N=C1/CC(N)CC1=C, activation energy 70.6 ± 2.1 kcal/mol, energy change -27.4 ± 0.7 kcal/mol
* C=C1C=C=C(CC(C)N)N1, activation energy 76.0 ± 2.1 kcal/mol, energy change +10.5 ± 0.7 kcal/mol
* C#C[C@]1(/N=C/C)C[C@@]1(C)N, activation energy 88.0 ± 0.7 kcal/mol, energy change +4.9 ± 0.7 kcal/mol

* * *

C/N=C(/Cl)C=N
* C=N/C(Cl)=C\N, activation energy 44.5 ± 0.4 kcal/mol, energy change -5.2 ± 0.4 kcal/mol  ([1,5] hydrogen shift)
* C=NC1(Cl)CN1, activation energy 66.5 ± 2.0 kcal/mol, energy change +13.5 ± 0.4 kcal/mol
* C=[NH+][C-](Cl)C=N, activation energy 70.3 ± 0.4 kcal/mol, energy change +16.3 ± 0.4 kcal/mol  ([1,2] hydrogen shift)